Calculated reactions (gas phase, electronic energies; relative to separate molecules; closed-shell steps only; from a machine-learned potential)

# C=C(N=N)C(=N)O

| product | barrier (kJ/mol) |
|---|---|
| C=C=C(N)O.N#N | 87 ± 2 |
| C=C(N=N)C(N)=O | 116 ± 2 |
| N=C(O)C1=NNC1 | 147 ± 2 |
| CC#[N+][NH-].N=C=O | 222 ± 2 |

* * *

# FC1(Cl)NC1=S.O=C=CC1=NN1

| product | barrier (kJ/mol) |
|---|---|
| FC1(Cl)N=C1S.O=C=CC1=NN1 | 14 ± 4 |
| O=C1C=C2NN2[C@]2(N[C@@]2(F)Cl)S1 | 53 ± 4 |
| O=C(CC1=NN1)SC1=NC1(F)Cl | 66 ± 4 |

* * *

# CBC(CF)(OC)C(N)=O

| product | barrier (kJ/mol) |
|---|---|
| C=C(OC)C(N)=O.CBF | 96 ± 3 |
| CBC(CF)(OC)C(=N)O | 199 ± 3 |
| C=O.CB/C(CF)=C(\N)O | 282 ± 3 |

* * *

# C/C=C(\O)CC1=CC1

| product | barrier (kJ/mol) |
|---|---|
| C=C/C=C\C(O)=C\C | 259 ± 1 |
| C[C@H]1[C@H](O)[C@@H]1C1=CC1 | 290 ± 1 |